Computed reactions, easiest found (gas phase, no zero-point energy; products apart; ±0.6 kcal/mol)

Cl[C@@H]1[C@H]2OCO[C@@]12Br
1. Cl/C=C1/OCOC1Br; barrier 29.4 kcal/mol, ΔE -20.4 kcal/mol
2. C=O.O=C(Br)/C=C/Cl; barrier 41.7 kcal/mol, ΔE -12.5 kcal/mol
3. [CH2-]/[O+]=C/C(Cl)C(=O)Br; barrier 47.0 kcal/mol, ΔE +27.3 kcal/mol
4. ClCC1=COC(Br)O1; barrier 63.5 kcal/mol, ΔE -22.5 kcal/mol
5. OCOC1(Br)C=C1Cl; barrier 76.4 kcal/mol, ΔE +18.7 kcal/mol
6. OCOC1C(Cl)=C1Br; barrier 76.9 kcal/mol, ΔE +22.3 kcal/mol
7. BrC12C=C1OCO2.Cl; barrier 95.9 kcal/mol, ΔE +59.0 kcal/mol